[R]CN=C=S with silane (addition): calculated barriers for 20 substituents R (gas phase, no zero-point energy; relative to separate molecules; lowest routes found)

R = acetoxy: CC(=O)OCN=C=S.[SiH4] → CC(=O)OCN([SiH3])C=S

barrier, kJ/mol
FC(F)(F)CN=C=S.[SiH4] → FC(F)(F)CN([SiH3])C=S: 145 ± 3
N#Cc1ccc(CN=C=S)cc1.[SiH4] → N#Cc1ccc(CN([SiH3])C=S)cc1: 147 ± 4
Fc1ccc(CN=C=S)cc1.[SiH4] → Fc1ccc(CN([SiH3])C=S)cc1: 149 ± 4
S=C=NCc1ccco1.[SiH4] → [SiH3]N(C=S)Cc1ccco1: 149 ± 3
O=CCN=C=S.[SiH4] → O=CCN([SiH3])C=S: 150 ± 2
S=C=NCCCl.[SiH4] → [SiH3]N(C=S)CCCl: 151 ± 2
C#CCN=C=S.[SiH4] → C#CCN([SiH3])C=S: 151 ± 2
FCN=C=S.[SiH4] → FCN([SiH3])C=S: 151 ± 2
CC(=O)CN=C=S.[SiH4] → CC(=O)CN([SiH3])C=S: 151 ± 2
O=C(O)CCN=C=S.[SiH4] → O=C(O)CCN([SiH3])C=S: 151 ± 3
OCCCN=C=S.[SiH4] → OCCCN([SiH3])C=S: 151 ± 2
S=C=NCc1ccncc1.[SiH4] → [SiH3]N(C=S)Cc1ccncc1: 152 ± 3
CN=C=S.[SiH4] → CN([SiH3])C=S: 152 ± 2
CC(=O)OCN=C=S.[SiH4] → CC(=O)OCN([SiH3])C=S: 152 ± 3
S=C=NCc1ccc(Cl)cc1.[SiH4] → [SiH3]N(C=S)Cc1ccc(Cl)cc1: 153 ± 4
COCN=C=S.[SiH4] → COCN([SiH3])C=S: 153 ± 2
Nc1ccc(CN=C=S)cc1.[SiH4] → Nc1ccc(CN([SiH3])C=S)cc1: 160 ± 4
S=C=NCC1CCC1.[SiH4] → [SiH3]N(C=S)CC1CCC1: 160 ± 3
NCN=C=S.[SiH4] → NCN([SiH3])C=S: 165 ± 2
CN(C)CN=C=S.[SiH4] → CN(C)CN([SiH3])C=S: 175 ± 2